Computed reactant, transition state and product (gas phase, no zero-point energy; ±0.06 eV)

Cc1nc(=O)os1 → CC1=NS1.O=C=O (loss of carbon dioxide)

10
reactant, positions in Å
C 0.73 0.82 1.27
C -0.01 0.09 0.20
N 0.50 -0.28 -0.92
C -0.43 -0.95 -1.72
O -0.28 -1.41 -2.80
O -1.69 -1.03 -1.09
S -1.68 -0.33 0.39
H 0.75 0.23 2.18
H 0.24 1.77 1.49
H 1.74 1.00 0.93

10
transition state, 2.88 eV above the reactant
C 0.72 0.83 1.29
C -0.20 0.09 0.32
N 0.31 -0.28 -0.79
C -0.50 -1.08 -1.96
O 0.13 -1.35 -2.93
O -1.61 -1.17 -1.44
S -1.80 -0.13 0.88
H 0.80 0.26 2.21
H 0.30 1.81 1.51
H 1.70 0.94 0.84

10
product, 0.64 eV relative to the reactant
C 1.08 1.06 1.52
C 0.01 0.37 0.79
N -0.21 -0.20 -0.29
C -1.12 -1.64 -2.74
O -0.07 -1.56 -3.23
O -2.17 -1.73 -2.26
S -1.68 -0.07 1.00
H 1.26 0.54 2.46
H 0.77 2.07 1.74
H 1.99 1.07 0.92

Changing bonds at start, saddle and product (Å; atoms numbered as listed): N3–C4 1.40, 1.63, 2.98; O6–S7 1.64, 2.55, 3.69; N3–S7 2.54, 2.69, 1.95